Isomers by computed energy, kcal/mol (electronic energies, gas phase; best shapes found; machine-learned potential, ±0.5 kcal/mol)

Nc1ncccn1  0.0
N=c1nccc[nH]1  17.2
N=C1N=CCC=N1  34.3
N[C@@]12N=C[C@@H]1C=N2  78.4